Calculated reactions, lowest barriers found (gas phase, no zero-point energy; relative to separate molecules; products apart, ions in contact; closed-shell steps only; machine-learned potential)

Start: CNOC#CO.[C-]#[N+]C/C=N/C
* C/N=C/CN[C]C(=C=O)ONC, ΔE -36 ± 1 kcal/mol, Ea = 11 ± 1 kcal/mol

* * *

Start: O=CC1=C[C@H]2CC[C@@H]1C2
* C=C.O=CC1=CCC=C1, ΔE 31 ± 1 kcal/mol, Ea = 48 ± 1 kcal/mol
* C1=CC2=COCCC2C1, ΔE 5 ± 1 kcal/mol, Ea = 64 ± 2 kcal/mol
* O/C=C1\[C@H]2[C@H]3CC[C@@H]1[C@H]32, ΔE 35 ± 1 kcal/mol, Ea = 100 ± 1 kcal/mol
* O=C=C=CC1CCCC1, ΔE 27 ± 1 kcal/mol, Ea = 102 ± 1 kcal/mol

* * *

Start: C/N=C1\B[C@H]2C[C@H]2C1
* C/N=C1\BCC=CC1, ΔE -5 ± 1 kcal/mol, Ea = 29 ± 1 kcal/mol
* C/N=C1\BC=CCC1, ΔE -10 ± 1 kcal/mol, Ea = 79 ± 1 kcal/mol

* * *

Start: C[SiH2]CC=S.C[SiH2]N(C)C
* C[SiH2]CCS[SiH](C)N(C)C, ΔE -45 ± 1 kcal/mol, Ea = 19 ± 1 kcal/mol
* C[SiH2]C[C@H](S)[Si@H](C)N(C)C, ΔE -28 ± 1 kcal/mol, Ea = 33 ± 1 kcal/mol
* C[SiH2][C@H](C=S)[Si@H](C)N(C)C.[H][H], ΔE -1 ± 1 kcal/mol, Ea = 68 ± 1 kcal/mol
* CN(C)[SiH](C)C[SiH2]CC=S.[H][H], ΔE 1 ± 1 kcal/mol, Ea = 71 ± 1 kcal/mol

* * *

Start: C=CCC(CO)C(=C)C
* C=CCC=C(C)C.C=O, ΔE 19 ± 1 kcal/mol, Ea = 44 ± 1 kcal/mol
* C=CCC1COC1(C)C, ΔE 4 ± 1 kcal/mol, Ea = 66 ± 1 kcal/mol
* C=C(C)C1CCCOC1, ΔE -13 ± 1 kcal/mol, Ea = 69 ± 1 kcal/mol
* C=CCC(=C)C(=C)C.O, ΔE 8 ± 1 kcal/mol, Ea = 70 ± 1 kcal/mol
* C=CC[C@H]1COC[C@H]1C, ΔE -6 ± 1 kcal/mol, Ea = 78 ± 1 kcal/mol
* C=CCC(CO)C1CC1, ΔE 10 ± 1 kcal/mol, Ea = 82 ± 2 kcal/mol
* C=CCCC(=C)C.C=O, ΔE 20 ± 1 kcal/mol, Ea = 92 ± 1 kcal/mol

* * *

Start: C=NC(=C)CO
* OCC1=NCC1, ΔE 0 ± 1 kcal/mol, Ea = 38 ± 1 kcal/mol
* C=C=NC.C=O, ΔE 25 ± 1 kcal/mol, Ea = 58 ± 1 kcal/mol
* C=C1COCN1, ΔE -8 ± 1 kcal/mol, Ea = 60 ± 1 kcal/mol
* C=NC1(C)CO1, ΔE 6 ± 1 kcal/mol, Ea = 60 ± 1 kcal/mol
* C/N=C1/CC1O, ΔE 21 ± 1 kcal/mol, Ea = 65 ± 1 kcal/mol
* OCN=C1CC1, ΔE 16 ± 1 kcal/mol, Ea = 67 ± 1 kcal/mol
* CC1=NCOC1, ΔE -20 ± 1 kcal/mol, Ea = 89 ± 1 kcal/mol
* C=CN=C.C=O, ΔE 20 ± 1 kcal/mol, Ea = 102 ± 1 kcal/mol

* * *

Start: C/C(O)=C/C1(O)CNCN1
* C/C(O)=C/C(=O)CNCN, ΔE -5 ± 1 kcal/mol, Ea = 34 ± 1 kcal/mol
* C/C(O)=C/C1=NCNC1.O, ΔE -1 ± 1 kcal/mol, Ea = 51 ± 1 kcal/mol
* CC(O)/C=C(/O)CNC=N, ΔE 4 ± 1 kcal/mol, Ea = 59 ± 1 kcal/mol
* C=NCC(N)(O)/C=C(/C)O, ΔE 10 ± 1 kcal/mol, Ea = 66 ± 1 kcal/mol
* C=NC(O)(/C=C(/C)O)CN, ΔE 15 ± 1 kcal/mol, Ea = 72 ± 1 kcal/mol

* * *

Start: CC1(C)CC(=S)CC(=S)C1=S
* C=C1CC(C)(C)C(=C=S)SS1, ΔE 4 ± 1 kcal/mol, Ea = 35 ± 1 kcal/mol
* CC1(C)CC(=S)C=C(S)C1=S, ΔE -11 ± 1 kcal/mol, Ea = 48 ± 1 kcal/mol
* C=C(C)CC(=S)CC(S)=C=S, ΔE 26 ± 1 kcal/mol, Ea = 50 ± 1 kcal/mol
* CC1(C)CC(S)=CC(=S)C1=S, ΔE -6 ± 1 kcal/mol, Ea = 52 ± 1 kcal/mol
* CC1(C)CC(=S)C=C2SC21S, ΔE 14 ± 1 kcal/mol, Ea = 56 ± 1 kcal/mol
* CC1(C)C=C(S)CC(=S)C1=S, ΔE 2 ± 1 kcal/mol, Ea = 59 ± 1 kcal/mol
* CC1(C)CC(=S)C=C2SSC21, ΔE -9 ± 1 kcal/mol, Ea = 65 ± 1 kcal/mol

* * *

Start: CCC1ONCC1=C=O
* C/C=C/ONCC#CO, ΔE 47 ± 1 kcal/mol, Ea = 65 ± 1 kcal/mol
* C=C.O=CC1=CONC1, ΔE 20 ± 1 kcal/mol, Ea = 67 ± 1 kcal/mol
* C[C@H]1[C@@H]2ONC[C@]12C=O, ΔE 6 ± 1 kcal/mol, Ea = 68 ± 1 kcal/mol
* C/C=C/ONCC=C=O, ΔE 15 ± 1 kcal/mol, Ea = 80 ± 1 kcal/mol

* * *

Start: ClCOC1(Br)CNCP1
* Br.ClCOC1=PCNC1, ΔE 12 ± 1 kcal/mol, Ea = 28 ± 1 kcal/mol
* ClCOC1=PC[NH2+]C1.[Br-], ΔE 2 ± 1 kcal/mol, Ea = 36 ± 1 kcal/mol
* BrC1=PCNC1.OCCl, ΔE 14 ± 1 kcal/mol, Ea = 59 ± 1 kcal/mol

* * *

Start: CC(C)(N)SF.CCN1SC1F
* C[C@H](SC(C)(C)N)N1S[C@@H]1F.F, ΔE -19 ± 1 kcal/mol, Ea = 71 ± 1 kcal/mol

* * *

Start: C=NC(=C=S)C(C)O
* C#N.CC(O)C#CS, ΔE 17 ± 1 kcal/mol, Ea = 46 ± 1 kcal/mol
* C=NC1=C(S)OC1C, ΔE 8 ± 1 kcal/mol, Ea = 54 ± 1 kcal/mol
* CC=O.CN=C=C=S, ΔE 32 ± 2 kcal/mol, Ea = 60 ± 1 kcal/mol
* C=N/C(=C\O)C(C)=S, ΔE -14 ± 1 kcal/mol, Ea = 63 ± 1 kcal/mol
* C=NC=C=S.CC=O, ΔE 17 ± 1 kcal/mol, Ea = 70 ± 1 kcal/mol